Calculated reaction energies (gas phase, electronic energies; reactants and products apart; closed-shell steps only; machine-learned potential, ±0.03 eV)

Reactant: C[C@](Cl)(CN)[C@@](C)(N)NO
Product: C=C(CN)C(C)(N)NO.Cl
Reaction energy: 0.86 eV

Reactant: C[C@](Cl)(CN)[C@@](C)(N)NO
Product: C/C(=N\O)C(C)(Cl)CN.N
Reaction energy: 0.04 eV

Reactant: C[C@](Cl)(CN)[C@@](C)(N)NO
Product: C[C@](Cl)(CN)[C@@](C)([NH3+])[N-]O
Reaction energy: 2.12 eV

Reactant: C[C@](Cl)(CN)[C@@](C)(N)NO
Product: C/C(=C\N)C(C)(N)NO.Cl
Reaction energy: 0.57 eV

Reactant: C[C@](Cl)(CN)[C@@](C)(N)NO
Product: [CH2-][C@]([NH3+])(NO)[C@@](C)(Cl)CN
Reaction energy: 2.86 eV

Reactant: CCC(N)CC#COC
Product: CC/C=C/C#COC.N
Reaction energy: 0.58 eV

Reactant: CCC(N)CC#COC
Product: C/C=C/CC#COC.N
Reaction energy: 0.71 eV

Reactant: CCC(N)CC#COC
Product: CC#COC.CCC=N
Reaction energy: 0.80 eV

Reactant: CCC(N)CC#COC
Product: CC.COC#CCC=N
Reaction energy: 0.81 eV

Reactant: CC[SiH](N)/N=N/C(Br)=C=S
Product: N[SiH]1CCC(=S)C(Br)=NN1
Reaction energy: -1.64 eV

Reactant: CC[SiH](N)/N=N/C(Br)=C=S
Product: C[C@H]1N(/N=C(/Br)C=S)[Si@@H]1N
Reaction energy: 0.27 eV

Reactant: CC[SiH](N)/N=N/C(Br)=C=S
Product: CC/[Si](N)=N\NC(Br)=C=S
Reaction energy: 0.76 eV

Reactant: C=C(Cl)C(=O)Cl.S=C1SC1Cl
Product: O=C(Cl)C1(Cl)CS/C(=C/Cl)S1
Reaction energy: -1.72 eV

Reactant: C=C(Cl)C(=O)Cl.S=C1SC1Cl
Product: O=C(Cl)[C@]1(Cl)CSC(=S)[C@@H]1Cl
Reaction energy: -2.16 eV

Reactant: C=C(Cl)C(=O)Cl.S=C1SC1Cl
Product: O=C(Cl)[C@]1(Cl)CSC(=S)[C@H]1Cl
Reaction energy: -2.09 eV

Reactant: C=C(Cl)C(=O)Cl.S=C1SC1Cl
Product: O=C(Cl)[C@]1(Cl)C[C@@H](Cl)C(=S)S1
Reaction energy: -1.97 eV